Calculated reactions (electronic energies, gas phase; relative to separate molecules; closed-shell steps only)

# C=CC(C)CC(=O)C=N

| product | barrier (eV) |
|---|---|
| C=C[C@H](C)C[C@]1(O)C=N1 | 2.58 ± 0.09 |
| CC1=CCC(O)(C=N)C1 | 2.59 ± 0.03 |
| C[C@H]1C=C(C=N)O[C@H]1C | 2.85 ± 0.03 |
| C=CC(=C)C.N=CC=O | 2.89 ± 0.03 |
| CC1CCOC(=C=N)C1 | 3.09 ± 0.03 |

# C/C=C1/OCCC1O

| product | barrier (eV) |
|---|---|
| CC[C@]12OCC[C@H]1O2 | 2.36 ± 0.02 |
| C/C=C1\C=CCO1.O | 2.96 ± 0.01 |
| CC(O)C1=CCCO1 | 3.11 ± 0.01 |
| C=CC1=CCCO1.O | 3.16 ± 0.01 |
| C/C=C/OCCC=O | 3.66 ± 0.01 |
| C/C=C(\C=O)OCC | 3.96 ± 0.01 |

# C/C=C1\CCC(CC)C1

| product | barrier (eV) |
|---|---|
| C=C(CC)CC/C=C\C | 3.06 ± 0.02 |
| C=C(CC)CC(=C)CC | 3.57 ± 0.09 |
| CC[C@@]12CC[C@@H](CC1)C2 | 4.17 ± 0.02 |
| C[C@H]1CC[C@H]2CC[C@H]1C2 | 5.11 ± 0.02 |

# C#CC(O)NN.O=C(Cl)C1CN1

| product | barrier (eV) |
|---|---|
| NNC(O)=C=C[C@](O)(Cl)[C@@H]1CN1 | 1.53 ± 0.04 |
| C#CC(=O)NN.Cl.O=CC1CN1 | 1.81 ± 0.04 |
| C#CC(O)N(N)C(=O)Cl.C1CN1 | 3.16 ± 0.04 |

# C1=NCONC1.O=c1[nH]c(F)no1

| product | barrier (eV) |
|---|---|
| OC1(N2CC=NCO2)NC(F)=NO1 | 1.69 ± 0.04 |
| O=C1N[C@H](F)N([C@H]2CNOC=N2)O1 | 1.85 ± 0.04 |
| FC1=NO[C@H](O[C@H]2CNOC=N2)N1 | 2.43 ± 0.04 |
| O[C@]1([C@H]2CNOC=N2)NC(F)=NO1 | 2.49 ± 0.04 |

# N=NC(F)(Cl)C(=S)Br

| product | barrier (eV) |
|---|---|
| F/C(Cl)=C(/S)Br.N#N | 0.26 ± 0.02 |
| FC1(Cl)[N-]N[S+]=C1Br | 1.30 ± 0.09 |
| F[C@]1(Cl)N=[NH+][C@]1([S-])Br | 1.37 ± 0.03 |
| F.N#N.S=C=C(Cl)Br | 1.68 ± 0.03 |

# C=C(COCC)OC(C)=N

| product | barrier (eV) |
|---|---|
| CC#N.CCOCC(C)=O | 1.44 ± 0.03 |
| C=C(C)OC(C)=N.CC=O | 2.15 ± 0.03 |
| C=C=COCC.CC(N)=O | 2.45 ± 0.03 |
| CCOCC(=O)CC(C)=N | 3.01 ± 0.03 |
| CCO/C=C1\CNC(C)O1 | 3.22 ± 0.09 |

# C=C(N)/C=C\CBr

| product | barrier (eV) |
|---|---|
| NC1=CC(Br)CC1 | 1.66 ± 0.02 |

# CC1=C(Br)N(C)O1

| product | barrier (eV) |
|---|---|
| C/N=C(\Br)C(C)=O | 0.76 ± 0.09 |
| C/N=C(/Br)C(C)=O | 0.97 ± 0.09 |

# CC1(N)CCNC1

| product | barrier (eV) |
|---|---|
| C=C1CCNC1.N | 3.23 ± 0.02 |
| CC1(N)[CH-]C[NH2+]C1 | 3.26 ± 0.02 |
| CCNCC(C)=N | 4.08 ± 0.02 |
| CNCCC(C)=N | 4.17 ± 0.02 |

# C=C(F)/C(N)=N/CO

| product | barrier (eV) |
|---|---|
| C=C(F)C(=N)N.C=O | 2.03 ± 0.02 |

# C/C=C1\NC1C.C1=C2NC12

| product | barrier (eV) |
|---|---|
| C[C@H]1N[C@]12[C@@H](C)[C@]21C=CN1 | -0.01 ± 0.03 |